Calculated reactions, lowest barriers found (electronic energies, gas phase; products apart; ±3 kJ/mol)

CCC(=C=C(O)P)OCF
→ CC/C(=C\C(=O)P)OCF: barrier 173 kJ/mol   ΔE = -98 kJ/mol
→ CC/C(=C/C(O)=P)OCF: barrier 182 kJ/mol   ΔE = -75 kJ/mol
→ CCC(=C=C=O)OCF.P: barrier 225 kJ/mol   ΔE = 36 kJ/mol
→ CCC(=C=C=P)OCF.O: barrier 240 kJ/mol   ΔE = 53 kJ/mol
→ CCC#CC(O)=P.OCF: barrier 246 kJ/mol   ΔE = 62 kJ/mol
→ C=C.OC(P)C#COCF: barrier 295 kJ/mol   ΔE = 195 kJ/mol